Calculated reactions, lowest barriers found (gas phase, no zero-point energy; products apart; machine-learned potential)

**N#Cc1ccc(CC(=O)CC(O)OC(F)(F)F)cc1**

| product | reaction energy (eV) | barrier (eV) | kind |
|---|---|---|---|
| N#Cc1ccc(CC(=O)CC=O)cc1.OC(F)(F)F | 0.57 ± 0.06 | 1.93 ± 0.06 |  |
| FC(F)F.N#Cc1ccc(CC(=O)CC(=O)O)cc1 | -0.02 ± 0.06 | 5.55 ± 0.10 |  |

**C#CC[C@H](O)CC(=O)C[C@H]1CO1**

| product | reaction energy (eV) | barrier (eV) | kind |
|---|---|---|---|
| C=C=C.O=CCC(=O)CC1CO1 | 0.82 ± 0.02 | 2.15 ± 0.02 |  |
| C=C=C.O=C(/C=C/O)CC1CO1 | 0.93 ± 0.02 | 2.42 ± 0.02 |  |
| C#CCC(O)CC(=O)/C=C/CO | -0.43 ± 0.02 | 2.44 ± 0.02 |  |
| C#CCC(O)CC(=O)CCC=O | -1.04 ± 0.02 | 2.70 ± 0.09 |  |
| O[C@H]1C=C=CO[C@H](C[C@H]2CO2)C1 | 0.91 ± 0.02 | 2.85 ± 0.02 |  |
| C=C1C[C@@H](CC(=O)C[C@H]2CO2)O1 | -0.26 ± 0.02 | 3.48 ± 0.02 |  |

**N#CCCC(=O)CCO**

| product | reaction energy (eV) | barrier (eV) | kind |
|---|---|---|---|
| C=C(O)CCC#N.C=O | 1.36 ± 0.03 | 1.83 ± 0.03 | loss of formaldehyde |
| N#CCCC1(O)CCO1 | 0.59 ± 0.03 | 2.30 ± 0.03 |  |
| N#CCC/C(O)=C/CO | 0.40 ± 0.03 | 2.45 ± 0.03 |  |
| C=CC(=O)CCC#N.O | 0.57 ± 0.03 | 2.75 ± 0.03 | loss of water |
| CCC#N.O=C1CCO1 | 0.59 ± 0.03 | 3.72 ± 0.03 |  |
| C=O.CC(=O)CCC#N | 0.86 ± 0.03 | 4.18 ± 0.03 | loss of formaldehyde |
| N=C=CCC(=O)CCO | 1.28 ± 0.03 | 4.20 ± 0.03 |  |

**C#CCC(O)CC(=O)Cc1ccco1**

| product | reaction energy (eV) | barrier (eV) | kind |
|---|---|---|---|
| C#CCC=O.C=C(O)Cc1ccco1 | 1.29 ± 0.02 | 1.92 ± 0.02 |  |
| C=C=C.O=CCC(=O)Cc1ccco1 | 0.83 ± 0.03 | 2.12 ± 0.02 |  |
| C=C=C.O=C(/C=C\O)Cc1ccco1 | 0.61 ± 0.03 | 2.18 ± 0.02 |  |
| C#CCC(O)C/C(O)=C\c1ccco1 | 0.34 ± 0.02 | 2.95 ± 0.03 | [1,3] hydrogen shift |
| C#CCC(O)CC(=O)C=C=C/C=C\O | 1.48 ± 0.03 | 3.69 ± 0.02 |  |
| C#CCC=O.CC(=O)Cc1ccco1 | 0.80 ± 0.02 | 3.99 ± 0.02 |  |
| C#CC.O=CCC(=O)Cc1ccco1 | 0.77 ± 0.02 | 4.10 ± 0.02 |  |

**CC(=O)C(O)CC(=O)CC(C)C**

| product | reaction energy (eV) | barrier (eV) | kind |
|---|---|---|---|
| C=C(O)CC(C)C.CC(=O)C=O | 1.40 ± 0.02 | 1.75 ± 0.02 |  |
| C=C(O)C(O)CC(=O)CC(C)C | 0.55 ± 0.02 | 3.22 ± 0.02 | [1,3] hydrogen shift |
| C.CC(C)CC(=O)CC=O.[C-]#[O+] | 0.95 ± 0.02 | 3.25 ± 0.02 |  |

**O=C(CF)CC(O)OC(F)(F)F**

| product | reaction energy (eV) | barrier (eV) | kind |
|---|---|---|---|
| C=C(O)CF.O=COC(F)(F)F | 0.89 ± 0.04 | 1.73 ± 0.04 |  |
| O=CCC(=O)CF.OC(F)(F)F | 0.59 ± 0.04 | 2.00 ± 0.04 |  |
| O[C@]1(CF)C[C@H](OC(F)(F)F)O1 | 0.49 ± 0.04 | 2.37 ± 0.04 |  |
| O/C(=C\C(O)OC(F)(F)F)CF | 0.35 ± 0.04 | 3.16 ± 0.04 | [1,3] hydrogen shift |
| O=C(CF)C(O)COC(F)(F)F | 0.40 ± 0.04 | 3.55 ± 0.04 |  |
| CF.O=C1CC(OC(F)(F)F)O1 | 0.78 ± 0.04 | 3.78 ± 0.04 | loss of fluoromethane |

**CSCC(=O)CC(O)CC(=O)O**

| product | reaction energy (eV) | barrier (eV) | kind |
|---|---|---|---|
| C=C(O)CSC.O=CCC(=O)O | 1.28 ± 0.04 | 1.95 ± 0.04 |  |
| C=C(O)CC(O)CC(=O)O.C=S | 1.73 ± 0.04 | 2.20 ± 0.04 |  |
| CSCC(=O)/C=C/CC(=O)O.O | 0.72 ± 0.04 | 2.66 ± 0.04 | loss of water |
| CSCC(=O)C/C=C/C(=O)O.O | 0.72 ± 0.04 | 2.66 ± 0.04 | loss of water |
| CSCC(=O)CC(C)O.O=C=O | -0.04 ± 0.04 | 3.56 ± 0.04 | loss of carbon dioxide |
| CSCC(=O)CC(O)C=C=O.O | 1.73 ± 0.04 | 3.58 ± 0.04 | loss of water |

**O=C(O)CCC(=O)CC(O)Br**

| product | reaction energy (eV) | barrier (eV) | kind |
|---|---|---|---|
| Br.O=CCC(=O)CCC(=O)O | 0.68 ± 0.03 | 1.46 ± 0.03 | loss of hydrogen bromide |
| C=C(O)CCC(=O)O.O=CBr | 1.08 ± 0.03 | 1.77 ± 0.03 |  |
| OC(Br)CC1=CCC(O)(O)O1 | 0.91 ± 0.03 | 2.24 ± 0.03 |  |
| OC1=CC[C@](O)(C[C@@H](O)Br)O1 | 1.15 ± 0.03 | 2.37 ± 0.03 |  |
| OC(Br)/C=C1/CCC(O)(O)O1 | 0.82 ± 0.03 | 2.38 ± 0.03 |  |
| O=C(O)CCC(=O)C(O)CBr | 0.16 ± 0.03 | 3.11 ± 0.03 |  |

**CCCC(=O)CC(O)CF**

| product | reaction energy (eV) | barrier (eV) | kind |
|---|---|---|---|
| C=C(O)CCC.O=CCF | 1.35 ± 0.03 | 1.87 ± 0.03 |  |
| CCCC(=O)/C=C/CF.O | 0.66 ± 0.03 | 2.82 ± 0.03 | loss of water |
| C=C(O)CC(=O)CCC.F | 0.37 ± 0.03 | 3.01 ± 0.03 | loss of hydrogen fluoride |
| CC/C=C(\O)CC(O)CF | 0.53 ± 0.03 | 3.30 ± 0.03 | [1,3] hydrogen shift |
| CCCC(=O)C/C=C\F.O | 0.70 ± 0.03 | 3.38 ± 0.03 | loss of water |
| CCCC(C)=O.O=CCF | 0.86 ± 0.03 | 4.29 ± 0.03 |  |

**O=CCC(=O)C[C@H](O)[C@@H]1CO1**

| product | reaction energy (eV) | barrier (eV) | kind |
|---|---|---|---|
| C=C(O)CC=O.O=CC1CO1 | 1.18 ± 0.02 | 1.84 ± 0.02 |  |
| O=CC/C(O)=C/[C@H](O)[C@@H]1CO1 | 0.33 ± 0.02 | 2.54 ± 0.02 |  |
| O=C(/C=C/O)C[C@H](O)[C@@H]1CO1 | 0.17 ± 0.02 | 2.70 ± 0.02 | [1,3] hydrogen shift |
| CC(=O)C(O)CC(=O)CC=O | -1.28 ± 0.02 | 2.71 ± 0.09 |  |
| O[C@@H](/C=C1/C[C@@H](O)O1)[C@@H]1CO1 | 0.97 ± 0.02 | 2.72 ± 0.02 |  |
| O=CCC(=O)C/C(O)=C\CO | -0.59 ± 0.02 | 2.89 ± 0.02 |  |
| C1CO1.O=CCC(=O)CC=O | 0.89 ± 0.02 | 3.91 ± 0.02 |  |

**C=C(C)C(O)CC(=O)CC=O**

| product | reaction energy (eV) | barrier (eV) | kind |
|---|---|---|---|
| C=C(C)C=O.C=C(O)CC=O | 0.93 ± 0.02 | 1.52 ± 0.02 |  |
| C=C(C)C(O)/C=C(\O)CC=O | 0.40 ± 0.02 | 2.41 ± 0.02 |  |
| C=C(C)C(O)C/C(O)=C/C=O | -0.17 ± 0.02 | 2.59 ± 0.02 | [1,3] hydrogen shift |
| C=C(C)C(O)CC(=O)/C=C/O | 0.15 ± 0.02 | 2.66 ± 0.02 | [1,3] hydrogen shift |
| C=C(C)[C@H](O)/C=C1\C[C@@H](O)O1 | 0.99 ± 0.02 | 2.75 ± 0.02 |  |

**O=C(CCCO)CC(O)[N+](=O)[O-]**

| product | reaction energy (eV) | barrier (eV) | kind |
|---|---|---|---|
| O=CCC(=O)CCCO.O=NO | 0.68 ± 0.04 | 1.15 ± 0.04 |  |
| O=CCC(O)(CCCO)ON=O | 0.23 ± 0.04 | 1.27 ± 0.04 |  |
| O=C(/C=C\O)CCCO.O=NO | 0.40 ± 0.04 | 1.55 ± 0.04 |  |
| O=NOC(O)CC(=O)CCCO | 0.04 ± 0.04 | 1.98 ± 0.04 | [1,2] shift of a group |